Calculated reactions, lowest barriers found (gas phase, electronic energies; products apart, ions in contact; ±0.02 eV)

**CCOC(Cl)CCN**
  CCO/C=C/CN.Cl   energy change 0.95 eV   barrier 1.78 eV  (loss of hydrogen chloride)
  C=CC(Cl)OCC.N   energy change 0.76 eV   barrier 2.94 eV  (loss of ammonia)
  CCO/C=C/C[NH3+].[Cl-]   energy change 0.45 eV   barrier 2.95 eV  (loss of chloride)
  CCCl.NCCC=O   energy change 0.39 eV   barrier 3.14 eV
  C=C.NCCC(O)Cl   energy change 0.85 eV   barrier 3.19 eV  (loss of ethylene)
  CC.NCCC(=O)Cl   energy change -0.11 eV   barrier 3.75 eV  (loss of ethane)
  C=N.CCOC(C)Cl   energy change 0.95 eV   barrier 4.65 eV
  CCOC(Cl)CC=N.[H][H]   energy change 1.39 eV   barrier 4.78 eV  (loss of hydrogen)